Calculated start, saddle point and product (gas phase, electronic energies; ±0.6 kcal/mol)

CCC(N)(S)CC → CCC([NH3+])([S-])CC ([1,3] hydrogen shift)

Start (Å)
C 1.31 -0.81 1.35
C 1.23 -0.38 -0.11
C -0.19 -0.35 -0.68
N -0.70 -1.72 -0.71
S -0.14 0.25 -2.41
C -1.12 0.60 0.08
C -0.64 2.04 0.21
H 0.89 -1.81 1.50
H 0.78 -0.12 2.01
H 2.35 -0.85 1.68
H 1.81 -1.07 -0.72
H 1.68 0.61 -0.22
H -1.59 -1.73 -1.21
H -0.89 -2.04 0.23
H 0.60 -0.77 -2.87
H -1.27 0.17 1.08
H -2.09 0.57 -0.41
H -1.39 2.64 0.73
H -0.46 2.49 -0.77
H 0.29 2.11 0.78

Saddle point (Å), 29.4 kcal/mol above the start
C 1.19 -0.72 1.46
C 1.30 -0.28 0.00
C -0.03 -0.20 -0.75
N -0.52 -1.62 -1.02
S 0.20 0.27 -2.51
C -1.11 0.59 -0.03
C -0.74 2.05 0.16
H 0.67 -1.68 1.56
H 0.66 0.01 2.06
H 2.19 -0.85 1.88
H 1.95 -0.94 -0.56
H 1.76 0.71 -0.06
H -1.52 -1.72 -0.84
H -0.01 -2.34 -0.51
H -0.26 -1.33 -2.21
H -1.32 0.12 0.94
H -2.02 0.52 -0.63
H -1.57 2.60 0.61
H -0.50 2.50 -0.80
H 0.13 2.16 0.81

Product (Å), 19.9 kcal/mol from the start
C 1.31 -0.80 1.27
C 1.30 -0.25 -0.15
C -0.06 -0.11 -0.83
N -0.62 -1.55 -0.97
S 0.03 0.45 -2.51
C -1.10 0.62 0.03
C -0.71 2.06 0.32
H 0.87 -1.80 1.34
H 0.76 -0.16 1.96
H 2.33 -0.89 1.63
H 1.93 -0.86 -0.81
H 1.75 0.74 -0.17
H -1.50 -1.45 -1.46
H -0.73 -2.07 -0.10
H 0.01 -2.02 -1.62
H -1.25 0.08 0.98
H -2.04 0.60 -0.51
H -1.51 2.58 0.83
H -0.49 2.57 -0.62
H 0.18 2.11 0.95

Bond lengths, start to saddle to product (Å; atoms in order): S5-H15 1.34, 1.68, 2.64; N4-H15 2.69, 1.26, 1.02


NC1=C2CC2CON1 → C=O.N=C(N)C1=CC1 (retro-[4+2] cycloaddition)

Start (Å)
N -1.47 1.55 -1.11
C -0.95 0.38 -0.57
C -0.66 0.13 0.71
C 0.32 0.60 1.70
C 0.40 -0.81 1.09
C 1.31 -1.22 -0.05
O 0.99 -0.57 -1.27
N -0.47 -0.61 -1.45
H -2.02 1.42 -1.94
H -1.98 2.09 -0.43
H 1.04 1.35 1.37
H 0.07 0.65 2.75
H 0.16 -1.61 1.78
H 2.36 -0.95 0.12
H 1.23 -2.30 -0.18
H -0.55 -0.32 -2.42

Saddle point (Å), 22.1 kcal/mol above the start
N -1.47 1.57 -1.03
C -1.11 0.28 -0.69
C -0.62 0.02 0.61
C 0.29 0.59 1.62
C 0.33 -0.85 1.08
C 1.57 -1.19 -0.14
O 1.34 -0.76 -1.33
N -0.97 -0.72 -1.51
H -2.11 1.66 -1.80
H -1.70 2.17 -0.25
H 1.09 1.25 1.30
H -0.09 0.76 2.62
H 0.28 -1.76 1.65
H 2.29 -0.57 0.43
H 1.72 -2.27 -0.01
H -1.07 -0.43 -2.48

Product (Å), -14.9 kcal/mol from the start
N -1.13 1.57 -0.62
C -0.84 0.27 -0.31
C -0.36 0.09 1.06
C -0.06 0.79 2.36
C 0.08 -0.67 2.00
C 1.70 -1.47 -1.94
O 1.96 -0.79 -2.90
N -0.89 -0.75 -1.08
H -1.63 1.76 -1.47
H -1.26 2.22 0.13
H 0.83 1.40 2.45
H -0.88 1.09 3.01
H 0.35 -1.65 2.35
H 1.95 -1.16 -0.92
H 1.20 -2.44 -2.04
H -1.23 -0.49 -2.01

Changing bonds at start, saddle and product (Å; atoms numbered as listed): C5-C6 1.52, 1.78, 4.34; O7-N8 1.48, 2.32, 3.39


CCC(C)C(=O)ON=S → C=CC(C)C(=O)ONS

Start (Å)
C -0.88 1.29 -1.31
C 0.23 1.29 -0.27
C 0.74 -0.11 0.11
C 1.93 -0.01 1.06
C -0.37 -0.88 0.76
O -0.74 -0.79 1.89
O -0.97 -1.72 -0.19
N -2.06 -2.43 0.34
S -2.69 -3.38 -0.73
H -1.15 2.31 -1.58
H -0.56 0.78 -2.22
H -1.78 0.79 -0.95
H 1.08 1.85 -0.64
H -0.11 1.78 0.64
H 1.03 -0.64 -0.80
H 1.64 0.53 1.96
H 2.74 0.53 0.58
H 2.29 -0.99 1.36

Saddle point (Å), 40.3 kcal/mol above the start
C -0.64 0.76 -1.70
C -0.20 0.80 -0.32
C 0.79 -0.21 0.18
C 1.87 0.44 1.06
C 0.22 -1.41 0.95
O 0.93 -2.22 1.48
O -1.13 -1.62 1.01
N -2.07 -0.58 0.57
S -2.89 -0.99 -0.77
H -1.01 1.71 -2.07
H 0.08 0.32 -2.38
H -1.54 0.03 -1.76
H -0.26 1.73 0.23
H -1.42 0.32 0.40
H 1.28 -0.68 -0.67
H 1.41 0.92 1.92
H 2.41 1.19 0.49
H 2.56 -0.32 1.42

Product (Å), 8.9 kcal/mol from the start
C -0.30 2.00 -0.92
C 0.16 1.33 0.15
C 0.52 -0.13 0.14
C 2.03 -0.31 0.30
C -0.19 -0.83 1.28
O 0.36 -1.19 2.29
O -1.55 -1.00 1.23
N -2.23 -0.68 0.01
S -2.30 -1.94 -1.10
H -0.52 3.05 -0.87
H -0.45 1.50 -1.87
H -1.02 -2.02 -1.54
H 0.32 1.85 1.09
H -1.84 0.18 -0.36
H 0.20 -0.56 -0.81
H 2.37 0.15 1.23
H 2.54 0.17 -0.54
H 2.29 -1.36 0.33

Bond lengths, start to saddle to product (Å; atoms in order): C1-H12 1.09, 1.16, 4.13; C2-H14 1.09, 1.49, 2.36; N8-H14 4.65, 1.13, 1.01; S9-H12 4.27, 1.96, 1.35